Addition, calculated barrier and reaction energy (gas phase, no zero-point energy; relative to separate molecules; closed-shell steps only; machine-learned potential)

barrier, reaction energy in kcal/mol
- B1NO1.CC#CC → C/C=C(\C)B1NO1: 20.8 ± 0.7, -44.8 ± 0.5
- Br.CC(=O)O/C=C/N(C)C → CC(=O)OC(Br)CN(C)C: 27.9 ± 0.7, -17.8 ± 0.7
- C=CC=C=O.CCO → CCOC(C)C=C=O: 50.5 ± 0.3, -17.0 ± 0.3
- C=COC.CP(C)C=C=O → COC(C)OC#CP(C)C: 37.8 ± 0.7, 8.9 ± 0.7
- C#CC=C=O.S → C=C=CC(=O)S: 28.7 ± 0.5, -32.5 ± 0.4
- C=CC=C=O.O=CO → C=CC#COC(O)O: 45.9 ± 0.5, 31.0 ± 0.3
- C#[N+][O-].CN(C)/C=C/B(O)O → CN(/C=C/B(O)O)C/C=N\O: 49.4 ± 2.1, -33.5 ± 0.8
- CN(C)/C=C/N.F → CN(C)C(F)CN: 22.6 ± 0.5, -16.2 ± 0.5
- Br.C=CN(C)C → CC(Br)N(C)C: -0.8 ± 0.4, -24.6 ± 0.5
- C=CC(=C)C.CN(C)/C=C/Br → C=CC(C)C/C(Br)=C\N(C)C: 88.3 ± 0.8, -16.4 ± 0.8
- C=C/C=C/OC.CP(C)C=C=O → CO/C=C/CCOC#CP(C)C: 53.9 ± 0.8, 20.3 ± 0.8
- COCC=C=O.c1ccncc1 → CO/C=C/C(=O)C1C=CC=NC1: 57.9 ± 0.8, -1.9 ± 0.8
- CN(C)/C=C/B(O)O.CS → CSC(CB(O)O)N(C)C: 31.3 ± 0.7, -10.8 ± 0.7
- CN1CC1=C=O.O=C(CO)NO → CN1C/C1=C(\O)OCC(=O)NO: 33.5 ± 0.9, -16.5 ± 0.8
- C=C/C=C/N(C)C.CS → C/C=C\C(CS)N(C)C: 49.2 ± 0.6, -13.4 ± 0.6